Computed reactions, easiest found (gas phase, no zero-point energy; relative to separate molecules; closed-shell steps only; from a machine-learned potential, ±0.8 kcal/mol)

From CC(Cl)=C1CC1.NNC1CNS1

| product | barrier (kcal/mol) | reaction energy (kcal/mol) |
|---|---|---|
| C[C@@](Cl)(C1CC1)N1C[C@@H](NN)S1 | 74.6 | -34.0 |